Calculated start, saddle point and product (electronic energies, gas phase; ±6 kJ/mol)

C=C1CC(=N)C=C(Cl)C1Br → C=C1CC(=N)[C@@H]2[C@H](Cl)[C@]12Br

Start (Å)
C 1.32 -0.12 1.86
C 0.57 0.28 0.84
C -0.92 0.11 0.85
C -1.37 -0.71 -0.34
N -2.29 -1.60 -0.35
C -0.72 -0.36 -1.60
C 0.37 0.43 -1.64
Cl 0.95 0.98 -3.17
C 1.09 0.93 -0.42
Br 3.02 0.68 -0.64
H 0.86 -0.56 2.73
H 2.40 -0.03 1.85
H -1.25 -0.37 1.77
H -1.41 1.08 0.77
H -2.67 -1.72 0.58
H -1.18 -0.71 -2.52
H 0.98 2.01 -0.37

Saddle point (Å), 289 kJ/mol above the start
C 1.47 -0.17 1.93
C 0.72 0.10 0.84
C -0.79 0.02 0.89
C -1.46 -0.53 -0.35
N -2.56 -1.21 -0.34
C -0.85 -0.19 -1.60
C 0.41 0.44 -1.61
Cl 1.14 0.71 -3.17
C 1.29 0.49 -0.42
Br 3.08 0.97 -0.58
H 0.99 -0.51 2.84
H 2.54 -0.07 1.93
H -1.10 -0.54 1.77
H -1.17 1.04 1.02
H -2.85 -1.38 0.62
H -1.39 -0.33 -2.52
H 0.29 1.50 -1.06

Product (Å), 54 kJ/mol from the start
C 1.62 -0.29 1.74
C 0.69 -0.14 0.80
C -0.65 -0.83 0.76
C -1.49 -0.01 -0.20
N -2.75 0.02 -0.34
C -0.61 0.90 -0.98
C 0.55 0.29 -1.72
Cl 0.64 -1.42 -2.11
C 0.77 0.82 -0.35
Br 1.90 2.34 -0.19
H 1.48 -0.98 2.55
H 2.54 0.28 1.71
H -0.55 -1.85 0.37
H -1.11 -0.88 1.74
H -3.20 -0.64 0.30
H -1.03 1.82 -1.37
H 0.94 0.89 -2.53

Changing bonds at start, saddle and product (Å; atoms numbered as listed): C9–H17 1.09, 1.56, 2.19; C6–C9 2.51, 2.54, 1.52; C7–H17 2.12, 1.20, 1.08